Calculated reactions (electronic energies, gas phase; from a machine-learned potential, ±0.6 kcal/mol)

Reactions of O=C1CCN=C1CCO

| product | barrier (kcal/mol) | kind |
|---|---|---|
| C=C1NCCC1=O.C=O | 37.9 | loss of formaldehyde |
| OC12CCN=C1CCO2 | 48.6 |  |
| C=CC1=NCCC1=O.O | 67.3 | loss of water |
| O=C1CCN/C1=C/CO | 77.7 | [1,3] hydrogen shift |
| OCCC1=NCC=C1O | 79.2 | [1,3] hydrogen shift |
| O=C=CC/N=C/CCO | 80.2 |  |
| CC/N=C1/CCOC1=O | 87.3 |  |
| C=O.CC1=NCCC1=O | 94.5 | loss of formaldehyde |